Computed reactions and their energies (gas phase, no zero-point energy; relative to the pair in contact; products in contact; ±0.03 eV)

reaction, reaction energy (eV)
COC(=O)CS(C)(=O)=O.[Br-]>>COC(=O)CBr.CS(=O)[O-],1.43
COC(=O)CS(C)(=O)=O.[Br-]>>CBr.COC(=O)CS(=O)[O-],1.09
COC(=O)CS(C)(=O)=O.[Br-]>>CBr.CS(=O)(=O)CC(=O)[O-],0.88
COC(=O)CBr.C[C+](C)C>>C/[O+]=C(/CBr)OCC(C)C,-0.28
COC(=O)CBr.C[C+](C)C>>C/[O+]=C1/CO1.CC(C)(C)Br,1.72
COC(=O)CBr.C[C+](C)C>>C=C(C)C.CBr.C[O+]=C=O,1.59